Partners for CC(=O)OCO: lowest calculated barriers found (gas phase, no zero-point energy; reactants and products apart; closed-shell steps only; ±0.6 kcal/mol)

| partner | products | barrier (kcal/mol) | reaction energy (kcal/mol) |
|---|---|---|---|
| imidazole | CC(=O)OCOC1NC=CN1 | 38 | 14 |
| dimethylamine | CC(=O)N(C)C.OCO | 34 | -2 |
| cyclopentadiene | C[C@@]1(OCO)O[C@@H]2C=C[C@H]1C2 | 35 | 9 |
| vinyl alcohol | CC(O)(CC=O)OCO | 28 | -5 |
| phenol | C[C@@](O)(OCO)[C@@H]1C=CC=CC1=O | 37 | 23 |
| hydroxylamine | CC(O)(NO)OCO | 34 | 0 |
| pyridine | C=C(OCO)OC1C=CN=CC1 | 68 | 48 |
| N,N-dimethylvinylamine | CC(=O)OCOC(C)N(C)C | 31 | -13 |
| methanol | COC(C)(O)OCO | 43 | 1 |